Computed reactions and their energies (gas phase, electronic energies; products apart)

Start: S=C=NCN1CN1
1. NC/N=C/N=C=S; energy change -144 ± 2 kJ/mol
2. C1N=N1.C=NC=S; energy change 136 ± 2 kJ/mol
3. C=NCNSC#N; energy change -63 ± 2 kJ/mol


Start: CCSC(C)(F)CO
1. CCS/C(C)=C\O.F; energy change 28 ± 2 kJ/mol
2. C=C(CO)SCC.F; energy change 65 ± 2 kJ/mol
3. CC(F)C=O.CCS; energy change 65 ± 2 kJ/mol
4. C=O.CCSC(C)F; energy change 89 ± 2 kJ/mol


Start: C#CC#CC1=C(C)CC1=C
1. C#CC=C=C1C(=C)CC1=C; energy change 36 ± 2 kJ/mol
2. C=C1CC2(C)C=C=C=C=C12; energy change 264 ± 2 kJ/mol
3. C=C1C=C=C=C=C=C(C)C1; energy change 178 ± 2 kJ/mol


Start: C=C1N[C@@](C)(F)C[C@@H]1C
1. C=C1CC(C)C(=C)N1.F; energy change 79 ± 3 kJ/mol
2. C=C1N=C(C)CC1C.F; energy change 56 ± 3 kJ/mol
3. CC1=N[C@@](C)(F)C[C@@H]1C; energy change -15 ± 3 kJ/mol
4. C=C(F)CC(C)C(C)=N; energy change 80 ± 3 kJ/mol
5. C=C(/N=C(\C)F)C(C)C; energy change 66 ± 3 kJ/mol


Start: CN/C(N)=C(/O)COC
1. C=C(O)C(N)NC.C=O; energy change 43 ± 3 kJ/mol
2. C[NH2+]/C([NH-])=C(/O)COC; energy change 155 ± 3 kJ/mol
3. C[N-]/C([NH3+])=C(/O)COC; energy change 175 ± 3 kJ/mol
4. CNC(=N)C(=O)COC.[H][H]; energy change 52 ± 3 kJ/mol
5. COC[C@@]1(O)N[C@]1(C)N; energy change 9 ± 3 kJ/mol
6. CNC(N)=C=O.COC; energy change 140 ± 3 kJ/mol


Start: CCCC(=S)N=C=NSC
1. CCC/C(=N/C#N)SSC; energy change -91 ± 3 kJ/mol
2. C=S.CCCC(=S)NC#N; energy change 25 ± 3 kJ/mol
3. CCC=C=S.CSNC#N; energy change 106 ± 3 kJ/mol
4. C/[S+]=N\[C@@H]1N=C([S-])C[C@H]1C; energy change 130 ± 9 kJ/mol
5. CC/C=C(/S)N=C=NSC; energy change 25 ± 3 kJ/mol